Calculated reactions, lowest barriers found (gas phase, no zero-point energy; products apart; closed-shell steps only)

CCC(C)C/C=C(\C)S
* CCC(C)CCC(C)=S, energy change -2.9 ± 0.6 kcal/mol; activation energy 54.7 ± 0.6 kcal/mol  ([1,3] hydrogen shift)
* CC[C@H](C)C[C@@H]1S[C@@H]1C, energy change -2.8 ± 0.6 kcal/mol; activation energy 54.8 ± 2.1 kcal/mol
* C.CCC(C)CC=C=S, energy change 21.2 ± 0.6 kcal/mol; activation energy 99.4 ± 0.6 kcal/mol  (loss of methane)

---

CN(C)/C=C\C[O+](C)[B-](F)(F)F
* CF.CN(C)/C=C\COB(F)F, energy change 24.1 ± 0.8 kcal/mol; activation energy 68.8 ± 0.9 kcal/mol  (loss of fluoromethane)

---

C=CC=[N+]=[SiH-]
* C1=CN=[SiH]C1, energy change -6.4 ± 0.4 kcal/mol; activation energy 28.0 ± 0.4 kcal/mol  (ring closure (ring of 5))
* C=C[C]N=[SiH2], energy change 17.4 ± 0.3 kcal/mol; activation energy 33.1 ± 0.3 kcal/mol  ([1,3] hydrogen shift)
* C=C=CN=[SiH2], energy change 27.3 ± 0.4 kcal/mol; activation energy 48.3 ± 0.3 kcal/mol  ([1,4] hydrogen shift)
* C=C=C[NH+]=[SiH-], energy change 12.6 ± 0.4 kcal/mol; activation energy 75.0 ± 0.4 kcal/mol  ([1,3] hydrogen shift)